Calculated barriers for different R in [R]CC(O)=CCC ([1,3] hydrogen shift) (gas phase, no zero-point energy; closed-shell steps only; lowest routes found)

R = acetamido: CC/C=C(\O)CNC(C)=O → CCCC(=O)CNC(C)=O

barrier, kcal/mol
CC/C=C(/C)O → CCCC(C)=O: 62.0 ± 0.2
CC/C=C(\O)CC=O → CCCC(=O)CC=O: 64.5 ± 0.3
CC/C=C(\O)CNC(C)=O → CCCC(=O)CNC(C)=O: 67.5 ± 0.7
CC/C=C(\O)CCCl → CCCC(=O)CCCl: 62.9 ± 0.6
CC/C=C(\O)CC(C)C → CCCC(=O)CC(C)C: 62.2 ± 0.4